Isomers, calculated energies in kJ/mol (gas phase, electronic energies; best shapes found; from a machine-learned potential, ±3 kJ/mol)

isomer,energy
C[C@H]1CC[C@H](O)[C@]1(C)S,0
CCCCC(O)C(C)=S,53
CC(=S)C(C)CCCO,70

isomer,energy
CN1CC[C@H](SS)[C@@H]1CP,0
C=NCCC(CCP)SS,30
CN(/C=C/P)CCCSS,46